[R]C1=CCC1 with phosphaethene (addition): computed barriers for 14 substituents R (gas phase, no zero-point energy; relative to separate molecules; lowest routes found; from a machine-learned potential, ±0.6 kcal/mol)

R = dihydroxyboryl: C=P.OB(O)C1=CCC1 → OB(O)C1=CCC1CP

barrier, kcal/mol
C=P.NC1=CCC1 → NC1=CCC1CP: 13.0
C1=C(c2cccs2)CC1.C=P → PCC1CC=C1c1cccs1: 14.1
BrC1=CCC1.C=P → PCC1CC=C1Br: 16.8
C=P.COC1=CCC1 → COC1=CCC1CP: 16.9
C=P.CC(=O)OC1=CCC1 → CC(=O)OC1=CCC1CP: 17.5
C1=C(C2CCC2)CC1.C=P → PCC1CC=C1C1CCC1: 17.6
C=P.FC(F)(F)OC1=CCC1 → FC(F)(F)OC1=CCC1CP: 17.8
C=P.OCCC1=CCC1 → OCCC1=CCC1CP: 18.0
C=P.CC(=O)C1=CCC1 → CC(=O)C1=CCC1CP: 18.3
C=CCC1=CCC1.C=P → C=CCC1=CCC1CP: 18.6
C=P.FC1=CCC1 → FC1=CCC1CP: 19.2
C=P.OB(O)C1=CCC1 → OB(O)C1=CCC1CP: 19.3
C=P.N#CCC1=CCC1 → N#CCC1=CCC1CP: 19.7
C=P.FC(F)(F)C1=CCC1 → FC(F)(F)C1=CCC1CP: 20.6